Easiest calculated reactions found for C[Si](C)(Cl)C[SiH3], by partner (gas phase, electronic energies; reactants and products apart; ±3 kJ/mol)

barrier and reaction energy in kJ/mol
hydroxyborane → [BH3-][OH+][SiH2]C[Si](C)(C)Cl   61   -16
ozone → C[Si](C)(Cl)C[SiH2]OOO   62   -328
formonitrile oxide → C[Si](C)(C[SiH3])O/N=C\Cl   137   -95
hydrogen chloride → C[Si](C)(Cl)C[SiH2]Cl.[H][H]   141   -84
dimethylamine → CN(C)[SiH3].C[Si](C)(C)Cl   148   -40
2-methoxybutadiene → CO/C(C)=C\C[SiH2]C[Si](C)(C)Cl   215   -128